Calculated reactions, lowest barriers found (electronic energies, gas phase; reactants and products apart; closed-shell steps only; machine-learned potential)

Start: CC1(C)CC(F)(CCl)CCO1

| product | barrier (kcal/mol) | reaction energy (kcal/mol) | kind |
|---|---|---|---|
| CC1(C)C=C(CCl)CCO1.F | 60.4 ± 0.8 | 14.2 ± 0.8 | loss of hydrogen fluoride |
| CC1(C)CC(CCl)=CCO1.F | 62.1 ± 0.8 | 14.0 ± 0.8 | loss of hydrogen fluoride |
| C=C(C)CC(F)(CCl)CCO | 69.8 ± 0.8 | 17.3 ± 0.8 |  |
| C=CC(F)(CCl)CC(C)(C)O | 77.3 ± 0.8 | 15.7 ± 0.8 |  |
| CC1(C)CCC(F)(Cl)CCO1 | 78.9 ± 0.8 | 1.0 ± 0.8 |  |
| CC(C)=CC(F)(CCl)CCO | 81.9 ± 0.8 | 18.4 ± 0.8 |  |
| CC(C)CC(F)(CCl)CC=O | 93.4 ± 2.1 | 7.4 ± 0.8 |  |
| CC1(C)CC(F)(CCl)C[CH-][OH+]1 | 95.0 ± 0.8 | 81.5 ± 0.8 | [1,2] hydrogen shift |
| C=C(C)OCCC(C)(F)CCl | 102.9 ± 0.8 | 22.0 ± 0.8 |  |
| C.CC1=CC(F)(CCl)CCO1 | 109.5 ± 0.8 | 15.4 ± 0.8 | loss of methane |
| C[C@@H]1CC[C@@](F)(CCl)CCO1 | 132.1 ± 0.8 | 5.5 ± 0.8 |  |

Start: C#CC(C)CS.CC#CCO

| product | barrier (kcal/mol) | reaction energy (kcal/mol) | kind |
|---|---|---|---|
| C=C=C(CO)C(=C)C(C)CS | 38.1 ± 0.8 | -38.5 ± 0.8 | addition |

Start: C=C(C(Cl)OC)N1CC1

| product | barrier (kcal/mol) | reaction energy (kcal/mol) | kind |
|---|---|---|---|
| C=C(/N=C/C)C(Cl)OC | 54.1 ± 2.1 | -19.1 ± 0.6 |  |
| C/C(=C/Cl)N1CC1.C=O | 54.4 ± 0.7 | 11.7 ± 0.6 | loss of formaldehyde |
| C/C(=C\Cl)N1CC1.C=O | 55.1 ± 0.7 | 15.3 ± 0.7 | loss of formaldehyde |
| C=C([C-](Cl)OC)[NH+]1CC1 | 68.7 ± 0.7 | 57.9 ± 0.6 | [1,3] hydrogen shift |
| C=C(C=O)N1CC1.CCl | 70.0 ± 0.6 | 4.2 ± 0.6 | loss of chloromethane |
| CCC(Cl)(C=O)N1CC1 | 78.1 ± 0.7 | -19.9 ± 0.6 |  |

Start: C=C[C@@H](O)[C@@](C)(CO)CCC

| product | barrier (kcal/mol) | reaction energy (kcal/mol) | kind |
|---|---|---|---|
| CCC[C@]1(C)CO[C@@H](C)[C@H]1O | 55.1 ± 0.5 | -13.6 ± 0.5 |  |
| CCC[C@]1(C)COCC[C@H]1O | 69.8 ± 0.5 | -15.1 ± 0.5 |  |
| CCC[C@@]1(CO)CCC[C@H]1O | 108.0 ± 0.5 | -16.5 ± 0.4 |  |
| C=CC(O)C(=C)CO.CCC | 117.3 ± 0.4 | 21.8 ± 0.4 |  |